Isomers, calculated energies in eV (electronic energies, gas phase; best shapes found)

C[C@H]1C[C@@H](Cl)OC1=N < N=C1CCCC(Cl)O1 < NC1=CCCC(Cl)O1 < N[C@]12C[C@H]1C[C@@H](Cl)O2 < N[C@]1(Cl)C[C@H]1CC=O < N[C@]12C[C@H]1[C@@H](Cl)CO2 < N[C@]1(O)C[C@H]1/C=C/Cl
0.00, 0.02 ± 0.02, 0.25 ± 0.02, 0.90 ± 0.02, 1.01 ± 0.02, 1.29 ± 0.02, 1.48 ± 0.02

C/C(N)=C/C(C)C=C=O < C[C@H](N)[C@@H]1C(=C=O)[C@H]1C < C[C@@H]1[C@@H]2C(=O)N[C@@H](C)[C@@H]12 < CC(=[NH2+])[C@@H]1/C(=C/[O-])[C@H]1C
0.00, 0.79 ± 0.03, 1.45 ± 0.03, 1.97 ± 0.03

CC#CC1OC(N)=CS1 < CC1=C=CSC1C(N)=O < CC#CC(O)SC=C=N < C=C=C=CO/C(N)=C\S
0.00, 0.14 ± 0.09, 0.78 ± 0.03, 1.19 ± 0.03

NC(=O)COCCCl < NCC1(Cl)OCCO1 < NC1(Cl)COCCO1 < C=COC(N)(Cl)CO < N=C(Cl)COCCO < N/C(Cl)=C\OCCO < N/C(Cl)=C/OCCO
0.00, 0.48 ± 0.02, 0.56 ± 0.02, 0.96 ± 0.02, 1.11 ± 0.03, 1.33 ± 0.03, 1.45 ± 0.03

O=CC1=NC=CBC1 < O=CC1CBC=C=N1 < B/C=C(/C=O)N=C=C < [O-]/C=C1\CBCC#[N+]1 < BC/C(C=O)=N\C#C
0.00, 1.37 ± 0.02, 1.86 ± 0.02, 2.06 ± 0.02, 2.21 ± 0.02

CCC[SiH](F)CC(Cl)=C=O < CC[Si@]1(CF)C[C@@H](Cl)C1=O < CC[SiH](CF)CC(Cl)=C=O
0.00, 1.80 ± 0.03, 2.24 ± 0.03

C=C(/C=C(\C=C\O)OC)CC < CCC(C)=C=C(/C=C/O)OC < CCC#C/C(=C\C(C)O)OC < C/C=C(\C)C1=C(OC)C1CO
0.00, 0.52 ± 0.02, 0.63 ± 0.02, 1.46 ± 0.02

CC(F)C1=COCC1 < CC1CCOC=C1F < C=C[C@H](C)[C@H](F)C=O < C=CC(C)/C(F)=C\O
0.00, 0.04 ± 0.02, 0.31 ± 0.02, 0.70 ± 0.02

BC(C=N)(SC=O)C(=C)C#CO < CC([BH2-][C@]12C=[NH+]O[C@H]1S2)=C=C=O < C=C([BH2-][C@]12C=[NH+]O[C@H]1S2)C#CO
0.00, 1.27 ± 0.04, 2.29 ± 0.04

CC(=N)CC(P)/N=C\O < C[C@H]1C[C@@H]2POCN2N1 < CC(C/C=N/C=O)NP < C[C@H]1C[C@H](P)N(C=O)N1 < C[C@H]1C[C@@H]2P[C@@H](O)N2N1
0.00, 0.11 ± 0.03, 0.12 ± 0.03, 0.31 ± 0.03, 1.26 ± 0.03